Lowest calculated barriers found (gas phase, electronic energies; reactants and products apart; closed-shell steps only; from a machine-learned potential)

Start: CN(C)CCO.O/C(F)=C\CS
→ CN(C)CCOC(O)(F)CCS: activation energy 2.08 ± 0.04 eV, ΔE = -1.12 ± 0.04 eV  (addition)
→ CN(C)CCO[C@@H](CS)[C@H](O)F: activation energy 2.89 ± 0.04 eV, ΔE = -0.58 ± 0.04 eV  (addition)

---

Start: CC(=O)C(N)(Br)/C=C(/N)Cl
→ CC(=O)C(N)(Br)C=C=N.Cl: activation energy 1.69 ± 0.03 eV, ΔE = 1.21 ± 0.03 eV  (loss of hydrogen chloride)

---

Start: N#CC1(P)CC[SiH2]C1
→ N=C1PC12CC[SiH2]C2: activation energy 3.30 ± 0.02 eV, ΔE = 1.05 ± 0.02 eV
→ C=C[SiH2]CC(P)=C=N: activation energy 3.49 ± 0.02 eV, ΔE = 1.74 ± 0.02 eV
→ P[C@@]12[C]N[Si@@H](CC1)C2: activation energy 3.61 ± 0.02 eV, ΔE = 1.10 ± 0.02 eV
→ CC[SiH2]CC(=P)C#N: activation energy 4.42 ± 0.02 eV, ΔE = 0.55 ± 0.02 eV
→ N=C1[C@@H]2[SiH2]CC[C@]12P: activation energy 4.55 ± 0.02 eV, ΔE = 1.35 ± 0.02 eV

---

Start: CC1(O)C=C=NCC1
→ C/C(O)=C\C#N.C=C: activation energy 0.96 ± 0.03 eV, ΔE = -0.97 ± 0.03 eV  (retro-[4+2] cycloaddition)
→ C=C=NCCC(C)=O: activation energy 1.84 ± 0.02 eV, ΔE = -1.08 ± 0.02 eV
→ C#CN=C.C=C(C)O: activation energy 2.03 ± 0.03 eV, ΔE = 1.00 ± 0.02 eV  (retro-[4+2] cycloaddition)
→ C#CNCCC(=C)O: activation energy 2.27 ± 0.03 eV, ΔE = 0.07 ± 0.02 eV
→ CC1=CCN=C=C1.O: activation energy 2.86 ± 0.02 eV, ΔE = 0.66 ± 0.02 eV  (loss of water)

---

Start: N#CC/C=N\C#N
→ N#C/C=C/N=C=N: activation energy 2.28 ± 0.02 eV, ΔE = 0.03 ± 0.02 eV  ([1,5] hydrogen shift)
→ C=CN=C=NC#N: activation energy 3.30 ± 0.02 eV, ΔE = 0.66 ± 0.02 eV  ([1,5] shift of a group)
→ CC#N.[C-]#[N+]C#N: activation energy 3.84 ± 0.02 eV, ΔE = 1.24 ± 0.02 eV

---

Start: C=CC(S)CC.N#C/C=C\ON
→ CC/C(S)=C\CC(C#N)CON: activation energy 1.66 ± 0.04 eV, ΔE = -0.93 ± 0.04 eV  (addition)
→ CC[C@@H](S)[C@H]1C[C@H](ON)C=C=N1: activation energy 1.78 ± 0.04 eV, ΔE = 0.86 ± 0.04 eV  ([4+2] cycloaddition)
→ CC[C@@H](NO/C=C\C#N)[C@H](C)S: activation energy 2.65 ± 0.04 eV, ΔE = -1.06 ± 0.04 eV
→ C=C[C@@H](S)CC[C@@H](C=C=N)ON: activation energy 3.93 ± 0.04 eV, ΔE = 0.24 ± 0.04 eV  (addition)

---

Start: NCC1C=NC1.[OH+]=C1[BH-]2CC21P
→ NC[C@@H]1CN[C@@H]1[C@]1(P)CBC1=O: activation energy 1.18 ± 0.04 eV, ΔE = -0.60 ± 0.04 eV
→ NCCC/N=C\[O+]=C1/[BH-]2CC21P: activation energy 2.94 ± 0.04 eV, ΔE = -1.19 ± 0.04 eV

---

Start: C=C(CC)OCCOCC
→ C=COCC.CCC(C)=O: activation energy 2.22 ± 0.02 eV, ΔE = -0.09 ± 0.02 eV
→ C=COC(=C)CC.CCO: activation energy 3.34 ± 0.02 eV, ΔE = 0.62 ± 0.02 eV  (loss of ethanol)
→ C=C=CC.CCOCCO: activation energy 3.79 ± 0.02 eV, ΔE = 1.31 ± 0.02 eV
→ C=C(CC)OCC.CC=O: activation energy 3.81 ± 0.09 eV, ΔE = 0.02 ± 0.02 eV  (loss of acetaldehyde)